[1,5] hydrogen shift, calculated barrier and reaction energy (gas phase, electronic energies; closed-shell steps only)

(barrier, reaction energy; eV)
O=C1NCN=C1F | Oc1[nH]cnc1F | 4.67 ± 0.02 | 0.43 ± 0.02
C/C=C/B(C)SC | C=[S+]/[B-](C)=C\CC | 2.39 ± 0.02 | 1.95 ± 0.09
O=C=C/N=C1\C=CC1 | O=C=C=NC1=CCC1 | 4.17 ± 0.03 | 0.94 ± 0.02
CC1C=C(N)C=N1 | CC1=NC=C(N)C1 | 1.35 ± 0.02 | -0.01 ± 0.02
[BH3-]OC(/C=C\C1CCC1)=[O+]\C | BO/C(=C\CC1CCC1)OC | 0.79 ± 0.03 | -0.88 ± 0.03
O=C(F)C1=C(O)CC1 | OC1=CC/C1=C(\O)F | 3.84 ± 0.02 | 1.43 ± 0.02
C=C=C1C=NOC1 | C#CC1=CNOC1 | 4.21 ± 0.02 | 0.68 ± 0.02